Computed reactions and their energies (gas phase, no zero-point energy; relative to separate molecules; machine-learned potential, ±0.8 kcal/mol)

{"reactant": "C=C(F)NN.CN(S)OC=S", "reactions_kcal_mol": [{"product": "CN(S)OCSC/C(F)=N/N", "reaction_energy": -25, "type": "addition"}]}